Isomers by computed energy, kJ/mol (electronic energies, gas phase; best shapes found)

| isomer | energy |
|---|---|
| CC(C)C(=O)C(C)(C)C | 0 |
| CC(C)=C(O)C(C)(C)C | 67 ± 2 |
| C[C@H]1C[C@]1(O)C(C)(C)C | 92 ± 2 |

| isomer | energy |
|---|---|
| C[C@@H](C(=N)N)[C@H](C)F | 0 |
| CC(=C(N)N)C(C)F | 43 ± 2 |
| C/C(=C(\[NH-])[NH3+])C(C)F | 204 ± 2 |

| isomer | energy |
|---|---|
| O=C1OCCC1c1ccccc1 | 0 |
| C=CC(C(=O)O)c1ccccc1 | 35 ± 2 |
| C=C[C@@]1(C(=O)O)[C@H]2C=CC=C[C@H]21 | 171 ± 2 |
| C=CC1=C(O)OC2CC=CC=C12 | 188 ± 2 |
| O=C(O)[C@H]1[C@@H]2C[C@@H]3C=C[C@@]21C=C3 | 293 ± 2 |
| O=C(O)[C@H]1CC[C@H]2C=C=C1C=C2 | 340 ± 3 |

| isomer | energy |
|---|---|
| CC1=C[C@]2(C)CC[C@@](C)(O2)S1 | 0 |
| C=C1C=C(C)SC(C)(CC)O1 | 58 ± 3 |
| C=C1O[C@](C)(CC)S[C@H]2C[C@@H]12 | 131 ± 3 |
| C=C1O[C@](C)(CC)S[C@@H]2C[C@H]12 | 132 ± 3 |
| C=C(CC)OC(=C)CC(C)=S | 160 ± 3 |
| C=C1[CH-]C(=C)[SH+]C(C)(CC)O1 | 351 ± 3 |